Loss of ethane, calculated (electronic energies, gas phase; products apart; closed-shell steps only)

barrier, reaction energy in eV
CCCC(CC)(CBr)NC>>CC.CCC/C(CBr)=N\C  4.49 ± 0.03  0.60 ± 0.03
CCC(O)(OC)C(C)(C)C>>CC.COC(=O)C(C)(C)C  3.31 ± 0.02  -0.29 ± 0.02
CCOCC(C)(O)CC>>CC.CCOCC(C)=O  3.97 ± 0.02  0.59 ± 0.02
C=C[Si](O)(CC)NC>>C=C/[Si](O)=N/C.CC  3.53 ± 0.02  2.05 ± 0.02
CCC(C)(O)C(=N)C(=S)C=O>>CC.CC(=O)C(=N)C(=S)C=O  3.72 ± 0.03  0.50 ± 0.03
CC/C(=C/N)C(Cl)CC>>CC.CC/C(C=N)=C\Cl  3.06 ± 0.03  0.84 ± 0.03
CC[C@@]1(O)[C@H](C)CP1C>>CC.CC1CP(C)C1=O  3.74 ± 0.03  0.42 ± 0.03
CCC(=S)CC(C)(CC)NS>>CC.CCC(=S)/C=C(\C)NS  3.98 ± 0.03  0.55 ± 0.03
CCC(/N=N\C)=C(\C)Cl>>C=NN=C=C(C)Cl.CC  3.73 ± 0.03  1.14 ± 0.03
CCC(O)(CF)/C(C)=C(\C)O>>C/C(O)=C(/C)C(=O)CF.CC  3.86 ± 0.03  0.33 ± 0.03
CCC(=C(N)N)C(Br)CC>>CC.CC/C(=C/Br)C(=N)N  3.47 ± 0.03  0.80 ± 0.03
C=C[Si](O)(CC)NC>>C=C[Si](=O)NC.CC  2.66 ± 0.02  1.40 ± 0.02